Computed activation energies (gas phase, no zero-point energy; ±0.8 kcal/mol)

From N=C=C1/C(=C/Cl)CC1/C=N/F
1. N#CC1=C(CCl)CC1/C=N/F; Ea = 41.5 kcal/mol
2. F.N#CC1C/C(=C\Cl)C1=C=N; Ea = 47.7 kcal/mol
3. N=C1C2=C3C[C@H]2[C@H]1N(F)[C@H]3Cl; Ea = 68.5 kcal/mol